Easiest reactions found, calculated (electronic energies, gas phase; products apart; closed-shell steps only; from a machine-learned potential)

C=CC(CN)N(O)C(C)=O

| product | barrier (kcal/mol) | reaction energy (kcal/mol) | kind |
|---|---|---|---|
| C/C(=N\O)OC/C=C/CN | 49.9 ± 0.7 | 11.6 ± 0.7 | [3,3] sigmatropic shift |
| C/C=C/N(O)C(C)=O.C=N | 52.7 ± 0.7 | 17.0 ± 0.7 |  |
| C=C/C(CN)=N/C(C)=O.O | 66.9 ± 0.7 | -23.5 ± 0.7 | loss of water |
| C=C1OCCC(CN)N1O | 77.0 ± 0.8 | 11.0 ± 0.7 |  |
| CC(=O)N(O)[C@@H]1CN[C@@H]1C | 77.2 ± 0.7 | 5.1 ± 0.7 |  |

CSC1CC(C(C)=S)=C(O)S1

| product | barrier (kcal/mol) | reaction energy (kcal/mol) | kind |
|---|---|---|---|
| CSC1C/C(=C(\C)S)C(=O)S1 | 2.3 ± 0.8 | -4.1 ± 0.8 | [1,5] hydrogen shift |
| CSC/C=C(/C(C)=S)C(O)=S | 62.5 ± 0.8 | 21.7 ± 0.8 |  |
| CSC(S)CC(=C=O)C(C)=S | 64.3 ± 0.8 | 18.5 ± 0.8 |  |
| C.CSC1CC(=C=S)C(=O)S1 | 65.8 ± 0.8 | 20.1 ± 0.8 | loss of methane |

CC[C@@]1(N)C[C@](C)(CO)[C@@H]1C

| product | barrier (kcal/mol) | reaction energy (kcal/mol) | kind |
|---|---|---|---|
| C=O.CC[C@@]1(N)C[C@@H](C)[C@@H]1C | 91.3 ± 0.8 | 20.5 ± 0.8 | loss of formaldehyde |

O=C1OCCNC1O

| product | barrier (kcal/mol) | reaction energy (kcal/mol) | kind |
|---|---|---|---|
| NCCOC(=O)C=O | 39.5 ± 0.6 | 7.4 ± 0.6 |  |
| O[C@@]12OCCN[C@@H]1O2 | 48.3 ± 0.6 | 23.6 ± 0.6 |  |
| O.O=C1C=NCCO1 | 53.4 ± 0.6 | 8.5 ± 0.6 | loss of water |
| C=CNC(O)C(=O)O | 68.9 ± 0.6 | 0.3 ± 0.6 |  |
| O=CCNC(O)C=O | 72.4 ± 0.6 | 17.5 ± 0.6 |  |
| O[C@@H]1N2CCO[C@]12O | 78.7 ± 0.6 | 33.3 ± 0.6 |  |

CS[C@@]1(F)CC[C@@H]1P

| product | barrier (kcal/mol) | reaction energy (kcal/mol) | kind |
|---|---|---|---|
| CSC1=CCC1P.F | 53.0 ± 0.6 | 15.5 ± 0.6 | loss of hydrogen fluoride |
| CSC1(F)CCPC1 | 112.7 ± 2.1 | -24.9 ± 0.6 |  |

C=NC(SC)C(C)C

| product | barrier (kcal/mol) | reaction energy (kcal/mol) | kind |
|---|---|---|---|
| C/N=C/C(C)C.C=S | 41.8 ± 0.6 | 23.9 ± 0.6 |  |
| C/N=C/SC.C=CC | 58.4 ± 0.6 | 19.1 ± 0.6 | loss of propene |
| CC(C)C1NCCS1 | 80.4 ± 0.6 | -17.5 ± 0.6 |  |